Isomers, calculated energies in kcal/mol (gas phase, electronic energies; best shapes found; from a machine-learned potential, ±0.5 kcal/mol)

N#CCCCCS < N=C[C@@H]1CC[C@@H]1S < N=C=CCCCS
0.0, 25.1, 27.5

COC(=O)/C(C)=C/C=O < C=C(CC=O)C(=O)OC < COC(=O)C1C=COC1 < CO/C(O)=C1\C=COC1 < CO/C([O-])=C1/C=C[OH+]C1
0.0, 2.4, 3.0, 28.6, 67.8

C=C1OCOC1(C)O < C=C(OCO)C(C)=O < CC1=C(CO)OCO1 < C=C(O)C(=C)OCO
0.0, 2.7, 10.1, 14.5

N=COCC(O)C(=O)O < O=C1ONCOCC1O < O=C1[C@H](O)CO[C@@H]1NO < O[C@@H]1CO[C@@H]2NO[C@]12O < O=C1ONC1OCCO < OC[C@@H](O)[C@]1(O)C=NO1
0.0, 41.2, 50.2, 59.4, 59.8, 62.4